Calculated reaction energies (electronic energies, gas phase; relative to separate molecules; products apart, ions in contact; closed-shell steps only; machine-learned potential)

From OCC1C=CC(F)=[O+]1

| product | reaction energy (kcal/mol) |
|---|---|
| C=C1C=CC(F)=[O+]1.O | 4 ± 1 |
| [OH+]=CC1CC=C(F)O1 | 23 ± 1 |
| FC1=[O+][C@@H]2CO[C@@H]2C1 | 21 ± 1 |

From CC(Br)N(O)C(Br)=C=O

| product | reaction energy (kcal/mol) |
|---|---|
| CC(Br)/N=C(/Br)C(=O)O | -62 ± 1 |
| CC(Br)N=O.OC#CBr | 56 ± 1 |
| C[C@@H](Br)N1OC(=O)[C@@H]1Br | -21 ± 1 |
| O=C1C[C@@H](Br)N(O)[C@@H]1Br | -30 ± 1 |

From C#CCN(C)P.C=CCCON

| product | reaction energy (kcal/mol) |
|---|---|
| CN(P)C=C=CCCCCON | -29 ± 1 |
| CN(P)C/C=C/C/C=C\CON | -36 ± 1 |
| CC(C=C=CN(C)P)CCON | -31 ± 1 |
| C=C(C/C=C/CON)CN(C)P | -39 ± 1 |

From S/C=C1/CO/C1=C/S

| product | reaction energy (kcal/mol) |
|---|---|
| S=CC1=C(CS)CO1 | 2 ± 1 |
| S=CC1=C(CS)OC1 | -4 ± 1 |
| C=C(C=[SH+])/C([O-])=C\S | 18 ± 2 |
| S/C=C1/COC12CS2 | 0 ± 1 |
| [S-]/C=C1/OCC1C=[SH+] | 34 ± 2 |

From C/N=N\C=N/[C@@H]1CC[C@H](N)O1

| product | reaction energy (kcal/mol) |
|---|---|
| CN/N=C\N=C1\CCC(N)O1 | -26 ± 1 |
| C/N=N\C=N/C(O)CCC=N | 11 ± 1 |
| CN1/N=C\N=C\CCC(N)O1 | 23 ± 1 |
| C/N=N\C=N/C1CC=CO1.N | 22 ± 1 |

From CC/C(=C/S)C(C)(C)S

| product | reaction energy (kcal/mol) |
|---|---|
| CCC(C=S)=C(C)C.S | 11 ± 1 |
| CCC1(CS)SC1(C)C | -9 ± 1 |
| C.CC/C(C=S)=C(/C)S | 8 ± 1 |
| C.CC/C(C=S)=C(\C)S | 9 ± 1 |
| CC(C)=S.CC/C=C/S | 16 ± 1 |

From CCN1COCCO1

| product | reaction energy (kcal/mol) |
|---|---|
| C/C=N/COCCO | -25 ± 1 |
| CCNC1OCCO1 | -36 ± 1 |
| C=CON(CC)CO | 6 ± 1 |

From N/C=C1/CN1C(N)(O)S

| product | reaction energy (kcal/mol) |
|---|---|
| C=C(C=N)NC(N)(O)S | -28 ± 1 |
| N/C=C1/CN1C(N)=S.O | -2 ± 1 |

From COCCC(=C=S)OC

| product | reaction energy (kcal/mol) |
|---|---|
| C=[O+]/C(=C/[S-])CCOC | 25 ± 2 |
| C=O.COCCC#CS | 19 ± 1 |
| C=COC.COC#CS | 38 ± 1 |
| C=CC(=C=S)OC.CO | 14 ± 1 |

From CNOOC(C)S

| product | reaction energy (kcal/mol) |
|---|---|
| CC([O-])S.C[NH+]=O | 3 ± 2 |
| C=N.CC(S)OO | -11 ± 1 |

From CN1C=CN/C1=C\P

| product | reaction energy (kcal/mol) |
|---|---|
| Cn1ccnc1CP | -19 ± 1 |
| C[N+]1=CC[N-]/C1=C\P | 36 ± 1 |

From NC#CNCO.N[C@@H]1CN2O[C@@H]12

| product | reaction energy (kcal/mol) |
|---|---|
| N[C][C@H](NCO)N[C@@H]1CN2O[C@@H]12 | -4 ± 1 |